[1,3] shift of a group, calculated reaction energy (electronic energies, gas phase; closed-shell steps only; machine-learned potential, ±0.6 kcal/mol)

(reaction energy; kcal/mol)
C1=N[C@@H]2C[C@H]1N2>>C1=CN2CC2N1  -4.5
C=NC(=O)NBr>>O=C=NCNBr  -5.8
OSC#CC(F)(F)Cl>>OC(=C=S)C(F)(F)Cl  -21.4
C=COC(=S)C(=C)CC>>C=C(CC)C(=S)CC=O  -7.2
COCC(F)C(=O)SC>>COCC(F)C(=S)OC  +15.2
C/C=C/C(F)=C1/OCC1F>>C/C=C/C(F)(F)C1=CCO1  +1.1